Calculated reactions (gas phase, electronic energies; relative to separate molecules; closed-shell steps only)

product, barrier (kcal/mol)

# NC(C=O)C=S.NCC1(O)CS1
NC[C@]1(O[C@H](O)[C@H](N)C=S)CS1	36.2 ± 0.8  (addition)

# CC1([SiH3])CCS1
C=C([SiH3])CCS	51.6 ± 2.0
CC1CCS[SiH2]1	52.4 ± 0.4
CC(=[SiH2])CCS	69.5 ± 0.4

# O=C1N[C@H]2O[C@@H]12.O=C=NC(S)S
O=C1[C@@H]2O[C@@H]2N1/C(O)=N\C(S)S	58.9 ± 0.8  (addition)